Calculated barriers for different R in [R]c1ccco1 with hydrogen cyanide ([4+2] cycloaddition) (electronic energies, gas phase; relative to separate molecules; lowest routes found; from a machine-learned potential, ±0.7 kcal/mol)

R = dimethylphosphino: C#N.CP(C)c1ccco1 → CP(C)[C@@]12C=C[C@@H](N=C1)O2

R,barrier / kcal/mol,reaction energy / kcal/mol
amino,30.1,10.9
bromo,31.6,12.5
chloro,31.9,12.6
methyl,32.9,14.6
dimethylphosphino,33.2,15.8
fluoromethyl,33.6,14.6
difluoromethyl,34.0,13.4
formyl,34.7,18.9
isopropenyl,35.2,18.3
trimethylsilyl,35.8,18.4
dihydroxyboryl,40.5,18.8